Calculated barriers (electronic energies, gas phase; ±0.02 eV)

reaction, barrier (eV)
CC/N=N/C=C\N>>CCN/N=C\C=N  0.37